Computed reactions and their energies (electronic energies, gas phase; ±1.8 kJ/mol)

reactant: C[C:1]1(CN)N[S:2]1
product: C/[C:1](CN)=[NH+]\[S-:2]
bonds: broken C1-S2
reaction energy: -17 kJ/mol

reactant: C[C:1]1([CH2:2]N)N[S:3]1
product: C/[C:1](N[SH:3])=[CH:2]/N
bonds: broken C1-S3, C2-H4; formed S3-H4
reaction energy: -2 kJ/mol

reactant: C[C:1]1([CH2:2]N)[NH:3][S:4]1
product: C[C:1](=[NH:3])[S:4][CH2:2]N
bonds: broken C1-C2, N3-S4; formed C2-S4
reaction energy: -65 kJ/mol